Calculated barriers (electronic energies, gas phase; closed-shell steps only; ±0.6 kcal/mol)

Start: CO[C@](C)(O)[C@@](C)([SiH3])[SiH2]C

| product | barrier (kcal/mol) |
|---|---|
| CO/C(C)=C(/C)[SiH3].C[SiH2]O | 37 |
| CO.C[SiH2]C(C)([SiH3])C(C)=O | 41 |
| C=C(O)C(C)([SiH3])[SiH2]C.CO | 61 |
| COC(C)=O.C[SiH2]C(C)[SiH3] | 72 |
| C.COC(=O)C(C)([SiH3])[SiH2]C | 77 |


Start: CC/N=C(/C)[SiH2]C

| product | barrier (kcal/mol) |
|---|---|
| C.CC1=NCC[SiH2]1 | 83 |
| C/C=N/CC[SiH2]C | 83 |
| C.C=N/C(C)=[SiH]\C | 87 |


Start: O=C([O-])CC(=O)CC(=O)O

| product | barrier (kcal/mol) |
|---|---|
| O=C(O)CC(=O)/C=C(/[O-])O | 7 |
| C=C([O-])CC(=O)O.O=C=O | 25 |
| C=C([O-])OC(=O)CC(=O)O | 38 |
| O=C1CC([O-])(O)CC(=O)O1 | 40 |
| C=C(O)CC(=O)OC(=O)[O-] | 40 |
| C=C=O.O=C([O-])CC(=O)O | 53 |


Start: O=C([O-])CC(=O)CCl

| product | barrier (kcal/mol) |
|---|---|
| O=C(O)C/C([O-])=C/Cl | 15 |
| O=C1COC(=O)C1.[Cl-] | 15 |
| C=C([O-])CCl.O=C=O | 17 |
| C=C([O-])OC(=O)CCl | 34 |
| O=C(/C=C(/[O-])O)CCl | 40 |